Computed reactions, easiest found (gas phase, no zero-point energy; relative to separate molecules; products apart, ions in contact; closed-shell steps only; machine-learned potential)

{"reactant": "CC/C(N=O)=N/C", "reactions_ev": [{"product": "C=N/C(CC)=N\\O", "barrier": 0.98, "reaction_energy": -0.71, "error": 0.09, "type": "[1,5] hydrogen shift"}, {"product": "C=[N+]=C(CC)N[O-]", "barrier": 1.38, "reaction_energy": -0.31, "error": 0.09, "type": "[1,4] hydrogen shift"}, {"product": "CCC#N.CN=O", "barrier": 2.45, "reaction_energy": -0.08, "error": 0.09}, {"product": "C/C=C(/N=O)NC", "barrier": 3.05, "reaction_energy": 0.01, "error": 0.09, "type": "[1,3] hydrogen shift"}]}


{"reactant": "N#CC1(O)COC1=S", "reactions_ev": [{"product": "C=C(O)C#N.O=C=S", "barrier": 1.75, "reaction_energy": -1.14, "error": 0.02, "type": "retro-[2+2] cycloaddition"}, {"product": "C=[O+]/C([S-])=C(\\O)C#N", "barrier": 2.35, "reaction_energy": 1.63, "error": 0.09, "type": "ring opening"}, {"product": "N#CC1(CO)OC1=S", "barrier": 2.79, "reaction_energy": 0.57, "error": 0.03}, {"product": "O=C1COC1=S.[C-]#[NH+]", "barrier": 3.15, "reaction_energy": 1.31, "error": 0.02}]}


{"reactant": "C[SiH2]CCCS", "reactions_ev": [{"product": "CCCS[SiH2]C", "barrier": 2.68, "reaction_energy": -0.7, "error": 0.02}, {"product": "C=CC[SiH2]C.S", "barrier": 3.08, "reaction_energy": 0.84, "error": 0.02, "type": "loss of hydrogen sulfide"}, {"product": "C=S.CC[SiH2]C", "barrier": 3.51, "reaction_energy": 1.17, "error": 0.02}, {"product": "C[SiH2]CC(C)S", "barrier": 3.64, "reaction_energy": -0.05, "error": 0.02}, {"product": "C[SiH2]CCC=S.[H][H]", "barrier": 3.71, "reaction_energy": 1.49, "error": 0.02, "type": "loss of hydrogen"}]}


{"reactant": "CC[C@H](N)[C@](C)(O)NC=N", "reactions_ev": [{"product": "CCC(N)C(C)=O.N=CN", "barrier": 0.92, "reaction_energy": 0.63, "error": 0.03}, {"product": "CCC(N)/C(C)=N/C=N.O", "barrier": 2.74, "reaction_energy": 0.95, "error": 0.03, "type": "loss of water"}, {"product": "C.CCC(N)/C(O)=N/C=N", "barrier": 3.79, "reaction_energy": 0.47, "error": 0.03, "type": "loss of methane"}, {"product": "C.CCC(N)C(=O)NC=N", "barrier": 3.89, "reaction_energy": 0.11, "error": 0.03, "type": "loss of methane"}, {"product": "CC(=O)NC=N.CCCN", "barrier": 3.93, "reaction_energy": 0.28, "error": 0.03}]}


{"reactant": "CSSC(C)(C)C#N", "reactions_ev": [{"product": "C=S.CC(C)(S)C#N", "barrier": 3.22, "reaction_energy": 1.51, "error": 0.02}, {"product": "C/N=C1\\S(=S)C1(C)C", "barrier": 3.31, "reaction_energy": 1.78, "error": 0.09}, {"product": "CSC(C)(C#N)SC", "barrier": 3.97, "reaction_energy": 0.46, "error": 0.09}]}


{"reactant": "C/C(=C/Br)CN.C[SiH2]C1=CN1", "reactions_ev": [{"product": "C[SiH2]C1=N[C@H]1[C@@H](Br)[C@@H](C)CN", "barrier": 0.48, "reaction_energy": -2.54, "error": 0.03, "type": "addition"}, {"product": "C[SiH2][C@]1([C@H](Br)/C(C)=C/N)CN1", "barrier": 0.68, "reaction_energy": -2.82, "error": 0.04, "type": "addition"}]}


{"reactant": "C=C1CC1=C.CC(=N)N=S", "reactions_ev": [{"product": "C=C1C=C1CSNC(C)=N", "barrier": 0.57, "reaction_energy": -1.66, "error": 0.09, "type": "addition"}, {"product": "C=C1CC12CSN=C(C)N2", "barrier": 0.79, "reaction_energy": -3.0, "error": 0.09, "type": "[4+2] cycloaddition"}, {"product": "C=C1C(=C)C1S/N=C(/C)N", "barrier": 0.87, "reaction_energy": -2.07, "error": 0.09, "type": "addition"}, {"product": "C=C=C1CSN(C(C)=N)C1", "barrier": 0.97, "reaction_energy": -2.91, "error": 0.09}]}


{"reactant": "CC(=O)CCOC(C)([O-])O", "reactions_ev": [{"product": "CC(=O)CCO.CC(=O)[O-]", "barrier": 0.49, "reaction_energy": -1.14, "error": 0.02}, {"product": "CC(=O)OC/C=C(/C)[O-].O", "barrier": 0.78, "reaction_energy": -0.45, "error": 0.02, "type": "loss of water"}, {"product": "C.CC(=O)CCOC(=O)[O-]", "barrier": 2.04, "reaction_energy": -0.89, "error": 0.02, "type": "loss of methane"}]}


{"reactant": "C#CO/C=N\\C.O[C@@H]1C[C@@H](O)C1", "reactions_ev": [{"product": "C=C(O/C=N\\C)O[C@@H]1C[C@@H](O)C1", "barrier": 1.99, "reaction_energy": -1.99, "error": 0.04, "type": "addition"}, {"product": "C/N=C\\O[C]CO[C@@H]1C[C@@H](O)C1", "barrier": 2.73, "reaction_energy": 0.42, "error": 0.04, "type": "addition"}]}


{"reactant": "CN1SN=CC12CO2", "reactions_ev": [{"product": "CN1SN=CC1C=O", "barrier": 1.15, "reaction_energy": -0.8, "error": 0.03}, {"product": "CN1SN=C=C1CO", "barrier": 1.36, "reaction_energy": 0.7, "error": 0.02}, {"product": "CN1SN=C/C1=C\\O", "barrier": 1.94, "reaction_energy": -0.58, "error": 0.03}, {"product": "CN1CC(=O)C=NS1", "barrier": 2.13, "reaction_energy": -1.11, "error": 0.09}]}


{"reactant": "O=C1ON2CC12.O=C1[C@@H]2N[C@H]12", "reactions_ev": [{"product": "O=C1[C@H]2[C@@H]1N2C(=O)[C@H]1CN1O", "barrier": 1.13, "reaction_energy": -0.96, "error": 0.03}]}


{"reactant": "CC1CCO1.FCOC1=CN1", "reactions_ev": [{"product": "C[C@H]1CC[C@@H]2N[C@]2(OCF)O1", "barrier": 1.58, "reaction_energy": -4.21, "error": 0.03}]}